Easiest reactions found, calculated (electronic energies, gas phase; reactants and products apart; ±0.5 kcal/mol)

**CN.O=CC1CS1**
* CN[C@@H](O)[C@H]1CS1, activation energy 27.2 kcal/mol, ΔE -12.5 kcal/mol  (addition)
* CNC(C=O)CS, activation energy 41.4 kcal/mol, ΔE -13.7 kcal/mol
* C1CS1.CNC=O, activation energy 55.8 kcal/mol, ΔE -13.1 kcal/mol